Lowest calculated barriers found (gas phase, no zero-point energy; reactants and products apart; from a machine-learned potential)

From O=C(Cc1ccco1)O/N=C\[N+](=O)[O-]
→ O=N/C=[N+](/[O-])OC(=O)Cc1ccco1: Ea = 137 ± 4 kJ/mol, ΔE 83 ± 9 kJ/mol
→ O=NO/C=N\OC(=O)Cc1ccco1: Ea = 194 ± 4 kJ/mol, ΔE -43 ± 4 kJ/mol
→ O=NO.[C-]#[N+]OC(=O)Cc1ccco1: Ea = 240 ± 4 kJ/mol, ΔE 127 ± 4 kJ/mol

* * *

From C/N=C1\SC1=S.N=C=C(O)Br
→ C/N=C1\SC1(S)C(=N)C(=O)Br: Ea = 19 ± 3 kJ/mol, ΔE -224 ± 3 kJ/mol
→ C/N=C1\S[C@@H]1S[C@](O)(Br)C#N: Ea = 51 ± 3 kJ/mol, ΔE -205 ± 3 kJ/mol
→ CN(C(=N)C(=[OH+])Br)C([S-])=C=S: Ea = 67 ± 3 kJ/mol, ΔE -75 ± 9 kJ/mol

* * *

From CC(Cl)CP.CN(N)[PH]#[N+][S-]
→ CC(Cl)CP[NH+]([S-])PN(C)N: Ea = 75 ± 9 kJ/mol, ΔE -114 ± 9 kJ/mol

* * *

From C=c1osc(=S)c1=C.N=C1CC1=S
→ C=C1OSC2=C1CSC1(CC1=N)S2: Ea = 13 ± 4 kJ/mol, ΔE -186 ± 4 kJ/mol
→ C=C1OSC2(NC3=C(C3)SS2)C1=C: Ea = 84 ± 4 kJ/mol, ΔE -67 ± 4 kJ/mol
→ C=C1C(=S)SOC1CSC1=CC1=N: Ea = 125 ± 4 kJ/mol, ΔE -107 ± 4 kJ/mol

* * *

From O=C(F)S/N=C/CF
→ N#CCF.OC(F)=S: Ea = 202 ± 2 kJ/mol, ΔE 27 ± 2 kJ/mol
→ [O-]C#S#[N+]C(F)CF: Ea = 210 ± 2 kJ/mol, ΔE 174 ± 2 kJ/mol
→ O=C(F)SN/C=C/F: Ea = 276 ± 2 kJ/mol, ΔE 15 ± 2 kJ/mol

* * *

From CC(=O)OCC(=O)O/N=C/S(C)=O
→ CC(=O)OCC(=O)O.CS(=O)C#N: Ea = 135 ± 4 kJ/mol, ΔE -119 ± 4 kJ/mol